Computed reactant, transition state and product (gas phase, no zero-point energy; ±2 kJ/mol)

OCOC#CC(=S)Cl → C=O.O=C=CC(=S)Cl (loss of formaldehyde)

11
reactant, positions in Å
O 0.6 2.1 0.7
C -0.6 1.9 0.1
O -0.5 1.1 -1.1
C -0.2 -0.1 -0.8
C 0.1 -1.3 -0.5
C 0.5 -2.6 -0.2
S 0.6 -3.8 -1.2
Cl 0.9 -2.7 1.5
H 0.8 1.3 1.2
H -1.4 1.5 0.7
H -0.9 2.9 -0.3

11
transition state, 89 kJ/mol above the reactant
O -0.1 1.7 0.3
C -0.4 1.8 -0.9
O 0.5 0.2 -1.8
C 0.4 -0.5 -0.8
C 0.2 -0.9 0.4
C 0.2 -1.9 1.4
S 0.6 -3.4 1.2
Cl -0.4 -1.2 2.9
H -0.2 0.7 0.6
H 0.1 2.6 -1.5
H -1.3 1.4 -1.3

11
product, -100 kJ/mol relative to the reactant
O -0.0 1.9 -0.7
C -0.6 2.6 -1.5
O 0.9 -0.9 -1.5
C 0.6 -0.9 -0.4
C 0.2 -0.8 0.9
C 0.2 -2.0 1.6
S 0.7 -3.5 1.1
Cl -0.3 -1.8 3.3
H -0.1 0.2 1.2
H -0.3 3.6 -1.7
H -1.5 2.2 -2.0

Changing bonds at start, saddle and product (Å; atoms numbered as listed): O1–H9 0.96, 1.11, 2.60; C2–O3 1.46, 2.08, 3.79; C5–H9 3.13, 1.58, 1.08